Loss of propene, calculated reaction energy (gas phase, no zero-point energy; products apart; closed-shell steps only; machine-learned potential, ±0.6 kcal/mol)

reaction energy in kcal/mol
CC(O)C[SiH2]NO → C=CC.ON[SiH2]O: -9.7
C#CC#CN(C)C(C)C → C#CC=C=NC.C=CC: 12.4
CC(C)CC(=N)Cl → C=C(N)Cl.C=CC: 34.0
CC(C)C#CC(C)F → C#CC(C)F.C=CC: 29.0
C=CB(S)C(=C)C → C=CB=S.C=CC: 14.7
C/N=C(\C)C(C)C(C)C → C=CC.CC/C(C)=N/C: 23.8
CC(C)C(=O)C#CF → C=CC.O=C=C=CF: 9.5
C/N=C(\C)C(C)C(C)C → C/C=C(\C)NC.C=CC: 27.5
CC(C)OC(C)(F)C(=O)S → C=CC.CC(O)(F)C(=O)S: 18.1
CC(C)C/C=C\F → C=CC.C=CCF: 27.3